Computed barriers and reaction energies (gas phase, no zero-point energy; relative to separate molecules; products apart, ions in contact; closed-shell steps only; from a machine-learned potential)

O=C[NH:3]C(S)=[S:4].O=[C:1]1[C@H]2[C@H](F)[C@H:2]21>>O=C/[N:3]=C(\S)[S:4][C:1](=O)[C@H]1[C@H](F)[CH2:2]1
broken C1-C2, N3-H5; formed C1-S4, C2-H5
barrier 1.06 ± 0.04 eV, ΔE = -1.36 ± 0.04 eV

* * *

CC([C@@H:3](C)[N:2]([C@H](C)F)[CH2:1]C)=[O:4]>>C/C(=[CH:3]\C)[OH:4].CC(F)/[N:2]=[CH:1]/C
broken C1-H5, N2-C3; formed O4-H5
barrier 2.51 ± 0.03 eV, ΔE = +0.89 ± 0.03 eV

CC(=O)[C@@H](C)[N:3]([C@H](C)F)[CH2:2][CH3:1]>>CC(=O)[C@@H](C)[NH:3][C@H](C)F.[CH2:1]=[CH2:2]
broken C1-H4, C2-N3; formed N3-H4
barrier 3.41 ± 0.03 eV, ΔE = +0.79 ± 0.03 eV

* * *

C/[N:3]=C1N=[CH:4]C\1=N/F.N=C/[CH:1]=[C:2](\S)Cl>>C[N:3]1C2=N[C@@H:4](/C2=N\F)[C@H:1](C=N)[C@@:2]1(S)Cl
formed C1-C4, C2-N3
barrier 1.73 ± 0.04 eV, ΔE = +1.30 ± 0.04 eV

C/N=C1N=[CH:3]C\1=N/F.S/[C:2](Cl)=C\C=[NH:1]>>C/N=C1N=[C:3]([C:2](S)(Cl)/C=C\[NH2:1])C\1=N/F
broken C3-H4; formed N1-H4, C2-C3
barrier 1.77 ± 0.04 eV, ΔE = -0.94 ± 0.04 eV

* * *

N#[C:1][N+:2]([O-])=[O:3].[SH2:4]>>N#[C:1][SH:4].O=[N:2][OH:3]
broken C1-N2, S4-H5; formed C1-S4, O3-H5
barrier 1.22 ± 0.02 eV, ΔE = -1.28 ± 0.02 eV

O=[N+]([O-])[C:1]#[N:2].[SH2:3]>>O=[N+]([O-])[C:1](=[NH:2])[SH:3]
broken S3-H4; formed C1-S3, N2-H4
barrier 1.77 ± 0.02 eV, ΔE = -1.40 ± 0.02 eV

N#C[N+](=O)[O-:1].[SH2:2]>>N#C[N+](=O)[OH:1].[SH-:2]
broken S2-H3; formed O1-H3
barrier 1.77 ± 0.09 eV, ΔE = +1.56 ± 0.09 eV

[O-][N+](C#[N:1])=[O:2].[SH2:3]>>[O-][N+](=C=[N:1][SH:3])[OH:2]
broken S3-H4; formed N1-S3, O2-H4
barrier 1.99 ± 0.02 eV, ΔE = +0.90 ± 0.02 eV

N#C[N+:1](=O)[O-:2].[SH2:3]>>N#C[N:1]=O.[O:2]=[SH2:3]
broken N1-O2; formed O2-S3
barrier 2.09 ± 0.02 eV, ΔE = +0.79 ± 0.02 eV